Calculated reaction energies (gas phase, no zero-point energy; machine-learned potential, ±0.02 eV)

C[C@@:1]12[C@H](S)[S:4][C@@H:3]1[O:2]2>>C[C@@:1]1([CH:3]=[O:2])[C@H](S)[S:4]1
broken C1-O2, C3-S4; formed C1-S4
reaction energy -0.90 eV

C[C@:1]12O[C@H:2]1[S:3][C@H:4]2S>>C/[C:1](O[CH:2]=[S:3])=[CH:4]\S
broken C1-C2, S3-C4
reaction energy -0.48 eV

C[C@]12O[C@H]1[S:1][C@H:2]2[SH:3]>>C[C@]1([CH:2]=[S:3])O[C@H]1[SH:1]
broken S1-C2, S3-H4; formed S1-H4
reaction energy +0.04 eV